Loss of ethane, calculated (electronic energies, gas phase; products apart; closed-shell steps only; ±0.6 kcal/mol)

(barrier, reaction energy; kcal/mol)
CC[C@@H]1[BH2-][NH2+][C@@]1(C=N)CC → CC.CCC1[BH2-][NH+]=C1C=N: 98.5, 24.5
CC[C@@H](O)O[C@H](S)CC → CC.CCC(O)OC=S: 81.7, 16.8
CC[C@@](F)(S)O[C@H](C)OC → CC.COC(C)OC(F)=S: 80.1, 11.3
CCC(S)(Br)P(C)N → CC.CP(N)C(=S)Br: 80.3, 16.5
CC/C(N)=C(\CC)[SiH2]C → CC.CCC(=C=N)[SiH2]C: 104.0, 23.9
CCC(O)(CC=N)NC → CC.CNC(=O)CC=N: 79.0, -4.2